Computed activation energies (gas phase, no zero-point energy; relative to separate molecules; from a machine-learned potential)

CP1NCC1O.S=C1CC(Br)=N1
  CP1NCC1OC(=S)CC(=N)Br   barrier 42.5 ± 0.8 kcal/mol
  O[C@H]1CNP1C[C@]1(Br)CC(S)=N1   barrier 66.8 ± 2.2 kcal/mol